Easiest reactions found, calculated (gas phase, no zero-point energy; relative to separate molecules; products apart, ions in contact; closed-shell steps only)

Reactant: N#CCO[O-]
Product: N#CC([O-])O
Barrier: 20 ± 1 kcal/mol
Reaction energy: -74 ± 1 kcal/mol

Reactant: N#CCO[O-]
Product: C1OO1.[C-]#N
Barrier: 26 ± 1 kcal/mol
Reaction energy: +10 ± 1 kcal/mol

Reactant: CCC(=S)C(=O)OC(C)Cl
Product: C=COC(=O)C(=S)CC.Cl
Barrier: 51 ± 1 kcal/mol
Reaction energy: +21 ± 1 kcal/mol

Reactant: CCC(=S)C(=O)OC(C)Cl
Product: C=CCl.CCC(=S)C(=O)O
Barrier: 54 ± 1 kcal/mol
Reaction energy: +17 ± 1 kcal/mol

Reactant: CCC(=S)C(=O)OC(C)Cl
Product: C/C=C(/S)C(=O)OC(C)Cl
Barrier: 62 ± 1 kcal/mol
Reaction energy: 0 ± 1 kcal/mol

Reactant: C=C(C)C1CC(=O)N(C)C1
Product: CN1CC(C2CC2)CC1=O
Barrier: 81 ± 2 kcal/mol
Reaction energy: +9 ± 1 kcal/mol

Reactant: C=C(C)C1CC(=O)N(C)C1
Product: C=C(C)C(/C=N/C)CC=O
Barrier: 94 ± 1 kcal/mol
Reaction energy: +32 ± 1 kcal/mol

Reactant: C=C(C)C1CC(=O)N(C)C1
Product: CC1(C)CN2CC1CC2=O
Barrier: 110 ± 1 kcal/mol
Reaction energy: +7 ± 1 kcal/mol

Reactant: C=CN([SiH3])C(N)C/C(C)=C/C
Product: C=C(C)CC.C=CN([SiH3])C=N
Barrier: 51 ± 1 kcal/mol
Reaction energy: +15 ± 1 kcal/mol

Reactant: C=CN([SiH3])C(N)C/C(C)=C/C
Product: C=CN1[SiH2][C@@](C)(CC)C[C@@H]1N
Barrier: 57 ± 1 kcal/mol
Reaction energy: -18 ± 1 kcal/mol

Reactant: C=CN([SiH3])C(N)C/C(C)=C/C
Product: C=C1C[C@@H](N)N([SiH3])CC[C@@H]1C
Barrier: 58 ± 1 kcal/mol
Reaction energy: -9 ± 1 kcal/mol

Reactant: C=CN([SiH3])C(N)C/C(C)=C/C
Product: C/C=C(\C)CC=N.C/C=N/[SiH3]
Barrier: 62 ± 1 kcal/mol
Reaction energy: +20 ± 1 kcal/mol

Reactant: C[C@@]12CN=N[C@@H]1[C@@H]2Br
Product: CC1=CNN=CC1Br
Barrier: 50 ± 1 kcal/mol
Reaction energy: -24 ± 1 kcal/mol

Reactant: C[C@@]12CN=N[C@@H]1[C@@H]2Br
Product: CC1(CBr)C=NN=C1
Barrier: 64 ± 2 kcal/mol
Reaction energy: -14 ± 1 kcal/mol

Reactant: CC(O)C(=O)S
Product: CC(O)C(O)=S
Barrier: 32 ± 1 kcal/mol
Reaction energy: +2 ± 1 kcal/mol

Reactant: CC(O)C(=O)S
Product: CC=O.S.[C-]#[O+]
Barrier: 51 ± 1 kcal/mol
Reaction energy: +22 ± 1 kcal/mol

Reactant: CC(O)C(=O)S
Product: C[C@@H]1O[C@@]1(O)S
Barrier: 55 ± 1 kcal/mol
Reaction energy: +26 ± 1 kcal/mol

Reactant: CC(O)C(=O)S
Product: C/C(O)=C(\O)S
Barrier: 73 ± 1 kcal/mol
Reaction energy: +14 ± 1 kcal/mol

Reactant: CC(O)C(=O)S
Product: C=CC(=O)S.O
Barrier: 75 ± 1 kcal/mol
Reaction energy: +15 ± 1 kcal/mol

Reactant: CC(O)C(=O)S
Product: CC(=O)C(=O)S.[H][H]
Barrier: 93 ± 1 kcal/mol
Reaction energy: +24 ± 1 kcal/mol

Reactant: SC1=CCCOC1
Product: C1C[C@@H]2S[C@@H]2CO1
Barrier: 56 ± 2 kcal/mol
Reaction energy: 0 ± 1 kcal/mol

Reactant: SC1=CCCOC1
Product: S=C1CCCOC1
Barrier: 57 ± 1 kcal/mol
Reaction energy: -1 ± 1 kcal/mol

Reactant: SC1=CCCOC1
Product: C=C(S)CCC=O
Barrier: 74 ± 1 kcal/mol
Reaction energy: +1 ± 1 kcal/mol

Reactant: SC1=CCCOC1
Product: C=C/C=C(/S)CO
Barrier: 75 ± 1 kcal/mol
Reaction energy: +11 ± 1 kcal/mol

Reactant: SC1=CCCOC1
Product: S=C1C=CCOC1.[H][H]
Barrier: 78 ± 1 kcal/mol
Reaction energy: +30 ± 1 kcal/mol

Reactant: SC1=CCCOC1
Product: SCC1=CCCO1
Barrier: 93 ± 1 kcal/mol
Reaction energy: 0 ± 1 kcal/mol

Reactant: CC(C)(N)NO.O=c1ooooo1
Product: CC(C)(N)N(O)C1(O)OOOOO1
Barrier: 26 ± 1 kcal/mol
Reaction energy: -7 ± 1 kcal/mol

Reactant: CC(C)(N)NO.O=c1ooooo1
Product: CC(C)(NO)NC1(O)OOOOO1
Barrier: 27 ± 1 kcal/mol
Reaction energy: -15 ± 1 kcal/mol